Calculated reaction energies (electronic energies, gas phase; reactants and products apart; closed-shell steps only; from a machine-learned potential)

reaction, reaction energy (kJ/mol)
C=C=C(S)C(O)(Cl)C(C)C -> C=C=C(S)C(=O)C(C)C.Cl | 18 ± 3
C=C=C(S)C(O)(Cl)C(C)C -> C=CC(=S)C(=O)C(C)C.Cl | -29 ± 3
C=C=C(S)C(O)(Cl)C(C)C -> CC#CS.CC(C)C(=O)Cl | 29 ± 3
C=C=C(S)C(O)(Cl)C(C)C -> C=CC(=S)C(O)(Cl)C(C)C | -65 ± 3
C=C=C(S)C(O)(Cl)C(C)C -> CC1=C(C(O)(Cl)C(C)C)S1 | 44 ± 3
C=C=C(S)C(O)(Cl)C(C)C -> C=C=CS.CC(C)C(=O)Cl | 39 ± 3
C=[O+][O-].OCc1ccc(C(F)(F)F)cc1 -> OCC1=CC=C(C(F)(F)F)[C@H]2COO[C@@H]12 | -146 ± 4
C=[O+][O-].OCc1ccc(C(F)(F)F)cc1 -> OC[C@]12C=CC(C(F)(F)F)=C[C@H]1COO2 | -153 ± 4
C=[O+][O-].OCc1ccc(C(F)(F)F)cc1 -> OCC1=C[C@H]2OOC[C@@]2(C(F)(F)F)C=C1 | -142 ± 4
C=[O+][O-].OCc1ccc(C(F)(F)F)cc1 -> OCc1ccc(C(F)(F)F)cc1COO | -217 ± 4
CC(=O)CO.CN(C)C -> COC(C)(CO)N(C)C | -2 ± 3
CC(=O)CO.CN(C)C -> CN(C)CC(C)(O)CO | -52 ± 3
CCC(=S)OCc1ccc(N)cc1 -> C=C1C=CC(N)=CC1SC(=O)CC | 67 ± 4
CCC(=S)OCc1ccc(N)cc1 -> CCC(=S)OCC1=CCC(=N)C=C1 | 114 ± 4
C[C@]12CCP1[C@H]2S -> CC1=CP(S)CC1 | -127 ± 2
C[C@]12CCP1[C@H]2S -> CC1(C=S)CCP1 | 18 ± 2
C[C@]12CCP1[C@H]2S -> CC1=CCPC1S | -52 ± 2
C[C@]12CCP1[C@H]2S -> C=C1CCPC1S | -32 ± 2
C[C@]12CCP1[C@H]2S -> CC1CCP1C=S | 11 ± 2
C[C@]12CCP1[C@H]2S -> C=PC(S)C(=C)C | 40 ± 2
C=C1C=CCCC1 -> CC1=CC=CCC1 | 0 ± 1
C=C1C=CCCC1 -> C1=C[C@H]2C[C@H]2CC1 | 46 ± 1
C=C1C=CCCC1 -> C=CCC(=C)C=C | 100 ± 1
CO.CP(C)C -> C.COP(C)C | -48 ± 2
CO.CP(C)C -> CCP(C)C.O | -55 ± 2
C#CCCOC(=S)CS -> C#CCCOC1(S)CS1 | 58 ± 3
C#CCCOC(=S)CS -> C#CC=C.O=C(S)CS | 54 ± 3
C#CCCOC(=S)CS -> SCC1OCC=C=CS1 | 37 ± 3
C#CCCOC(=S)CS -> SCC1(S)C=C=CCO1 | 94 ± 3
C#CCCOC(=S)CS -> C#CCCO.S=C1CS1 | 123 ± 3
C#CCCOC(=S)CS -> O=C(CS)SC=C1CC1 | -31 ± 3
CC1CC/C1=N\C=O -> CC1CC=C1/N=C\O | 38 ± 2
CC1CC/C1=N\C=O -> O/C=N\[C@]12CC[C@H]1C2 | 82 ± 2
CC1CC/C1=N\C=O -> C=C.CC=C=NC=O | 147 ± 2
CC1CC/C1=N\C=O -> C[C@H]1C[C@@H]2OC=N[C@H]12 | -12 ± 2
CC1CC/C1=N\C=O -> CC1CC=C1NC=O | -13 ± 2
CC1CC/C1=N\C=O -> CC1CCC1=N.[C-]#[O+] | 17 ± 2
CC(=S)OCN -> C=N.CC(=O)S | 74 ± 2
CC(=S)OCN -> CC(=O)SCN | -35 ± 2
CC(=S)OCN -> C=C(S)OCN | 76 ± 2
CC(=S)OCN -> C=C=S.NCO | 155 ± 2
C[C@H]1[C@@H](O)[C@@H](C)O[C@@H]1O -> C[C@@H](O)[C@H](O)[C@H](C)C=O | 25 ± 2
C[C@H]1[C@@H](O)[C@@H](C)O[C@@H]1O -> CC1=CO[C@H](C)[C@@H]1O.O | 66 ± 2
C[C@H]1[C@@H](O)[C@@H](C)O[C@@H]1O -> C=C[C@H](O)[C@H](C)C(O)O | 47 ± 2
C[C@H]1[C@@H](O)[C@@H](C)O[C@@H]1O -> C/C(=C\O)[C@@H](O)[C@@H](C)O | 52 ± 2
C[C@H]1[C@@H](O)[C@@H](C)O[C@@H]1O -> CC[C@@H](O)[C@@H](C)OC=O | -19 ± 2
C[C@H]1[C@@H](O)[C@@H](C)O[C@@H]1O -> C/C=C(/O)C(C)C(O)O | 26 ± 2
CP(C)C1C[OH+]1 -> CP(C)[CH+]CO | -125 ± 2
CP(C)C1C[OH+]1 -> CP(C)CC=[OH+] | -121 ± 2